Computed reactions and their energies (gas phase, electronic energies; relative to separate molecules; from a machine-learned potential, ±0.9 kcal/mol)

**C/N=C1\N=CC1=O.NOC#CSBr**

| product | reaction energy (kcal/mol) |
|---|---|
| C/N=C1\N=CC(=O)C(ON)=C1SBr | -80.3 |
| C=NC1(/C(=C/ON)SBr)N=CC1=O | -47.4 |